Computed reactant, transition state and product (gas phase, electronic energies; ±2 kJ/mol)

CN1O[C@]2(Cl)C[C@H]1C2 → CN1CC1CC(=O)Cl

Start (Å)
C -0.34 -0.42 2.00
N -0.73 0.28 0.79
O -1.18 -0.75 -0.17
C -0.31 -0.47 -1.27
Cl -0.73 -1.50 -2.60
C 1.08 -0.41 -0.63
C 0.40 0.83 0.02
C -0.30 1.06 -1.33
H 0.44 -1.17 1.85
H -0.00 0.33 2.72
H -1.23 -0.91 2.41
H 1.85 -0.13 -1.34
H 1.37 -1.25 -0.01
H 0.94 1.60 0.56
H -1.27 1.56 -1.31
H 0.36 1.45 -2.10

Saddle point (Å), 160 kJ/mol above the start
C 0.02 0.03 2.18
N 0.97 -0.21 1.14
O -0.64 -1.68 -0.19
C -0.58 -0.72 -1.10
Cl -1.42 -1.12 -2.63
C 0.98 -0.41 -1.25
C 0.75 0.53 -0.07
C -0.74 0.69 -0.52
H -0.27 1.08 2.26
H 0.42 -0.32 3.13
H -0.89 -0.55 1.96
H 1.63 -1.26 -1.09
H 1.15 0.09 -2.21
H 1.37 1.43 -0.05
H -1.51 0.82 0.23
H -0.82 1.44 -1.30

Product (Å), -178 kJ/mol from the start
C 0.47 1.75 1.54
N 0.48 0.35 1.15
O -0.58 -2.83 -1.85
C -0.20 -1.71 -1.90
Cl -0.76 -0.63 -3.22
C 0.72 -1.00 -0.94
C -0.00 0.09 -0.20
C -0.84 -0.24 0.98
H 1.42 2.21 1.27
H 0.35 1.82 2.62
H -0.35 2.32 1.07
H 1.08 -1.74 -0.24
H 1.55 -0.59 -1.51
H -0.31 0.95 -0.78
H -0.93 -1.27 1.30
H -1.70 0.39 1.18

Changing bonds at start, saddle and product (Å; atoms numbered as listed): N2-O3 1.49, 2.55, 4.50; C4-C8 1.53, 1.53, 3.30; N2-C8 2.30, 2.54, 1.46


N#CCCC(=N)[O-] → N#C[CH-]CC(N)=O ([1,4] hydrogen shift)

Start (Å)
C -0.04 -0.64 -0.35
C 0.74 -0.98 0.92
O 1.18 -2.16 0.98
N 0.85 0.01 1.79
C -0.46 0.83 -0.43
C -1.18 1.14 -1.66
N -1.75 1.38 -2.64
H -0.91 -1.29 -0.40
H 0.59 -0.90 -1.21
H 1.38 -0.36 2.58
H -1.08 1.07 0.42
H 0.42 1.47 -0.36

Saddle point (Å), 79 kJ/mol above the start
C 0.78 -0.28 -0.32
C 0.05 0.67 -1.29
O 0.47 0.88 -2.44
N -1.02 1.16 -0.68
C 0.11 -0.22 1.05
C -0.34 -1.45 1.59
N -0.77 -2.45 2.02
H 1.84 0.01 -0.30
H 0.74 -1.28 -0.75
H -1.61 1.78 -1.22
H -0.91 0.63 0.44
H 0.66 0.35 1.79

Product (Å), 54 kJ/mol from the start
C 0.78 -0.28 -0.28
C 0.05 0.66 -1.25
O 0.44 0.88 -2.39
N -1.07 1.19 -0.71
C 0.26 -0.32 1.13
C -0.22 -1.53 1.63
N -0.67 -2.54 2.04
H 1.83 0.02 -0.35
H 0.73 -1.26 -0.75
H -1.65 1.80 -1.26
H -1.24 0.91 0.25
H 0.78 0.29 1.86

Bond lengths, start to saddle to product (Å; atoms in order): C5-H11 1.09, 1.46, 2.13; N4-H11 2.59, 1.24, 1.02